Computed barriers for different R in [R]C=CN(C)C with bromide (substitution at carbon) (electronic energies, gas phase; relative to the pair in contact; lowest routes found; ±0.5 kcal/mol)

R = vinyl: C=C/C=C/N(C)C.[Br-] → C=C/C=C/[N-]C.CBr

barrier, kcal/mol
C=CN(C)C.[Br-] → C=C[N-]C.CBr: 50.7
CN(C)/C=C/C(F)(F)F.[Br-] → CBr.C[N-]/C=C/C(F)(F)F: 42.9
CN(C)/C=C/Cl.[Br-] → CBr.C[N-]/C=C/Cl: 49.9
CN(C)/C=C/[SiH3].[Br-] → CBr.C[N-]/C=C/[SiH3]: 52.4
C=C/C=C/N(C)C.[Br-] → C=C/C=C/[N-]C.CBr: 45.9